Computed reactions, easiest found (gas phase, no zero-point energy; reactants and products apart; machine-learned potential, ±0.6 kcal/mol)

{
  "reactant": "C[C@H](CN)C[C@@H](P)Br",
  "reactions_kcal_mol": [
    {
      "product": "Br.CC(CN)CC=P",
      "reaction_energy": 20,
      "barrier": 49,
      "type": "loss of hydrogen bromide"
    },
    {
      "product": "C=C(C)CC(P)Br.N",
      "reaction_energy": 13,
      "barrier": 71,
      "type": "loss of ammonia"
    },
    {
      "product": "CC(C)CN.P=CBr",
      "reaction_energy": 25,
      "barrier": 95
    },
    {
      "product": "C=N.CCCC(P)Br",
      "reaction_energy": 23,
      "barrier": 107
    }
  ]
}

* * *

{
  "reactant": "CC(N)(P)CS.O=C=CC1=CC1",
  "reactions_kcal_mol": [
    {
      "product": "CC(P)(CS)NC(=O)CC1=CC1",
      "reaction_energy": -37,
      "barrier": 38,
      "type": "addition"
    }
  ]
}

* * *

{
  "reactant": "CCN/N=C1\\CN1",
  "reactions_kcal_mol": [
    {
      "product": "CCNN=C=NC",
      "reaction_energy": -19,
      "barrier": 53
    },
    {
      "product": "CCN/N=C/C=N",
      "reaction_energy": -31,
      "barrier": 64
    },
    {
      "product": "CCNNC1=NC1",
      "reaction_energy": -3,
      "barrier": 77,
      "type": "[1,3] hydrogen shift"
    }
  ]
}